Addition: 10 computed examples (gas phase, electronic energies; relative to separate molecules; closed-shell steps only; ±0.8 kcal/mol)

barrier, reaction energy in kcal/mol
C=C(N)OCN.F/C(S)=C1\CN1>>CC(N)(OCN)S/C(F)=C1/CN1  1  -24
N=C/N=C/Cl.OC#CCCl>>NC(/N=C/Cl)C(=C=O)CCl  1  -52
CC(=O)C(F)Br.N=C=C=CO>>C[C@@](O)(/C(C#N)=C\O)[C@H](F)Br  9  -53
C=NC#N.CCC(O)=C=N>>C=NC(=N)C(=N)C(=O)CC  17  -42
C=CCC1=NC1.N#CNC=C=N>>CC(CC1=NC1)N=C=NC=C=N  29  -21
C=C(O)PCO.N=C=C=CC=O>>CC(O)(OC=C=C=C=N)PCO  39  +1
Cl/C=C1\CCS1.NC1(Cl)N=C1O>>N[C@@]1(Cl)C(=O)N1[C@H](Cl)[C@H]1CCS1  39  -26
NC(=O)P1CC1.NCC1C=C1Br>>NCC1=C[C@@]1(Br)[C@](N)(O)P1CC1  42  -9
CCC(O)=S.FC1(P)C=CC1>>CC[C@@](O)(S)P[C@@]1(F)C=CC1  57  -6
C/C=N/C=O.C=CCC(C)Br>>CC(Br)CCCC/C=N/C=O  72  -23